Computed reactions and barriers (electronic energies, gas phase; products apart; closed-shell steps only; machine-learned potential, ±0.5 kcal/mol)

reactant: C=C[C:1](OC[CH2:3]C(O)=[O:4])=[O:2]
product: C=C[C:1]1([OH:2])OC[CH:3]=C(O)[O:4]1
bonds: broken C3-H5; formed C1-O4, O2-H5
barrier: 53 kcal/mol
reaction energy: 35 kcal/mol

reactant: C=C[C:1](=O)[O:2]CCC(=O)[OH:3]
product: C=C[C:1](=O)[O:3]C(=O)CC[OH:2]
bonds: broken C1-O2, O3-H4; formed C1-O3, O2-H4
barrier: 61 kcal/mol
reaction energy: 14 kcal/mol

reactant: O=C(O)C[CH2:4][O:3][C:2](=O)C=[CH2:1]
product: O=C(O)C[CH:4]=[O:3].O=[C:2]=C[CH3:1]
bonds: broken C2-O3, C4-H5; formed C1-H5
barrier: 69 kcal/mol
reaction energy: 31 kcal/mol

reactant: C=CC(=O)OC[CH2:1][C:2](=O)[OH:3]
product: C=CC(=O)OC[CH3:1].O=[C:2]=[O:3]
bonds: broken C1-C2, O3-H4; formed C1-H4
barrier: 77 kcal/mol
reaction energy: -6 kcal/mol

reactant: C=[CH:1]C(OCCC(=O)O)=[O:2]
product: C=[C:1]=C(OCCC(=O)O)[OH:2]
bonds: broken C1-H3; formed O2-H3
barrier: 79 kcal/mol
reaction energy: 44 kcal/mol

reactant: C=[CH:1][C:2](=O)[O:3]CCC(=O)O
product: C=[C:1]=[C:2]=O.O=C(O)CC[OH:3]
bonds: broken C1-H4, C2-O3; formed O3-H4
barrier: 85 kcal/mol
reaction energy: 55 kcal/mol

reactant: CC#C/C=C/C(=O)OCS(=O)([CH3:1])=[O:2]
product: CC#C/C=C/C(=O)OCS(=O)(=[CH2:1])[OH:2]
bonds: broken C1-H3; formed O2-H3
barrier: 64 kcal/mol
reaction energy: 44 kcal/mol

reactant: C(=C\C(=[O:1])[O:2][CH2:3][OH:4])/Oc1ccccc1
product: C(=C\C([OH:1])=[O:2])/Oc1ccccc1.[CH2:3]=[O:4]
bonds: broken O2-C3, O4-H5; formed O1-H5
barrier: 24 kcal/mol
reaction energy: 17 kcal/mol

reactant: O/[CH:1]=C/C(O[CH2:3]C=[O:4])=[O:2]
product: O[CH:1]1C=C([OH:2])O[CH:3]=C[O:4]1
bonds: broken C3-H5; formed C1-O4, O2-H5
barrier: 59 kcal/mol
reaction energy: 25 kcal/mol

reactant: O=CCOC(=O)/[CH:1]=C/[OH:2]
product: O=CCOC(=O)[CH2:1]C=[O:2]
bonds: broken O2-H3; formed C1-H3
barrier: 60 kcal/mol
reaction energy: -2 kcal/mol